Calculated reactions, lowest barriers found (electronic energies, gas phase; relative to separate molecules; products apart, ions in contact; closed-shell steps only)

Reactions of BO.ClCC1CCC1

| product | barrier (kJ/mol) | reaction energy (kJ/mol) | kind |
|---|---|---|---|
| OBC1(CCl)CCC1.[H][H] | 180 ± 2 | 11 ± 2 |  |
| OBC(Cl)C1CCC1.[H][H] | 201 ± 2 | 8 ± 2 |  |
| CC1CCC1.OBCl | 256 ± 3 | -154 ± 2 |  |
| BOCCCCCCl | 344 ± 2 | -71 ± 2 |  |

Reactions of BO.COc1ccc(CCl)cc1

| product | barrier (kJ/mol) | reaction energy (kJ/mol) | kind |
|---|---|---|---|
| CO[C@H]1C=C[C@@](BO)(CCl)C=C1 | 175 ± 4 | 25 ± 4 | addition |
| COC1(BO)C=CC(CCl)=CC1 | 185 ± 4 | 32 ± 4 | addition |
| COC1=CCC(CCl)=CC1BO | 187 ± 4 | -20 ± 4 | addition |
| COC1=CC(BO)C(CCl)=CC1 | 197 ± 4 | -14 ± 4 | addition |
| CO[C@]1(BO)C=C[C@H](CCl)C=C1 | 210 ± 4 | 33 ± 4 | addition |
| BOC1(CCl)C=CC(OC)=CC1 | 259 ± 4 | 76 ± 4 | addition |
| BO[C@]1(CCl)C=C[C@@H](OC)C=C1 | 311 ± 4 | 110 ± 4 | addition |

Reactions of BO.FC(F)(F)c1ccc(CCl)cc1

| product | barrier (kJ/mol) | reaction energy (kJ/mol) | kind |
|---|---|---|---|
| OBC1(CCl)C=CC(C(F)(F)F)=CC1 | 161 ± 4 | -1 ± 4 | addition |
| OB[C@]1(C(F)(F)F)C=C[C@@H](CCl)C=C1 | 191 ± 4 | 1 ± 4 | addition |
| OBC1C=C(CCl)CC=C1C(F)(F)F | 191 ± 4 | -11 ± 4 | addition |
| OB[C@]1(CCl)C=C[C@@H](C(F)(F)F)C=C1 | 197 ± 4 | -4 ± 4 | addition |
| BOC1CC(C(F)(F)F)=CC=C1CCl | 275 ± 4 | 67 ± 4 | addition |

Reactions of BO.NCCCl

| product | barrier (kJ/mol) | reaction energy (kJ/mol) | kind |
|---|---|---|---|
| O[BH2-][NH2+]CCCl | 9 ± 2 | -68 ± 2 | addition |

Reactions of BO.Nc1ccc(CCl)cc1

| product | barrier (kJ/mol) | reaction energy (kJ/mol) | kind |
|---|---|---|---|
| N[C@H]1C=C[C@@](BO)(CCl)C=C1 | 165 ± 3 | 26 ± 3 | addition |
| NC1=CCC(CCl)=CC1BO | 178 ± 4 | -18 ± 3 | addition |
| NC1=CC(BO)C(CCl)=CC1 | 190 ± 3 | -4 ± 3 | addition |
| N[C@]1(BO)C=C[C@H](CCl)C=C1 | 203 ± 3 | 23 ± 3 | addition |
| BO[C@@H]1C=C(N)C=C[C@H]1CCl | 255 ± 4 | 82 ± 3 | addition |

Reactions of BO.ClCCl

| product | barrier (kJ/mol) | reaction energy (kJ/mol) | kind |
|---|---|---|---|
| OBC(Cl)Cl.[H][H] | 185 ± 1 | 1 ± 1 |  |
| [OH2+][BH2-]C(Cl)Cl | 221 ± 2 | 38 ± 1 | addition |
| Cl[BH2-][OH+]CCl | 245 ± 2 | -4 ± 2 |  |
| BOCCl.Cl | 251 ± 2 | 14 ± 1 |  |
| CCl.OBCl | 259 ± 2 | -173 ± 1 |  |

Reactions of BO.ClCBr

| product | barrier (kJ/mol) | reaction energy (kJ/mol) | kind |
|---|---|---|---|
| OBC(Cl)Br.[H][H] | 180 ± 1 | -4 ± 1 |  |
| [OH2+][BH2-]C(Cl)Br | 234 ± 1 | 36 ± 1 | addition |
| CCl.OBBr | 240 ± 2 | -156 ± 1 |  |
| CBr.OBCl | 263 ± 2 | -176 ± 1 |  |

Reactions of NCCl.NO

| product | barrier (kJ/mol) | reaction energy (kJ/mol) | kind |
|---|---|---|---|
| C=N.[Cl-].[NH3+]O | 73 ± 2 | 11 ± 1 | loss of chloride |
| N.NOCCl | 334 ± 2 | 4 ± 2 |  |

Reactions of CCl.NO

| product | barrier (kJ/mol) | reaction energy (kJ/mol) | kind |
|---|---|---|---|
| C[NH2+]O.[Cl-] | 239 ± 1 | -55 ± 1 | substitution at carbon |
| CON.Cl | 248 ± 1 | 14 ± 1 |  |

Reactions of FC(F)CCl.NO

| product | barrier (kJ/mol) | reaction energy (kJ/mol) | kind |
|---|---|---|---|
| F.NOC(F)CCl | 268 ± 2 | -25 ± 2 |  |

Reactions of CC(=O)CCl.NO

| product | barrier (kJ/mol) | reaction energy (kJ/mol) | kind |
|---|---|---|---|
| CC(O)(CCl)NO | 110 ± 2 | -65 ± 2 | addition |
| CC(O)(CCl)ON | 138 ± 2 | -64 ± 2 | addition |
| CC(=O)C[NH2+]O.[Cl-] | 223 ± 2 | -48 ± 2 | substitution at carbon |
| CC(=O)CON.Cl | 243 ± 2 | 1 ± 2 |  |
| CC(=O)NO.CCl | 245 ± 2 | -53 ± 2 |  |
| CC(=O)ON.CCl | 262 ± 2 | -55 ± 2 |  |
| C.NOC(=O)CCl | 292 ± 2 | -44 ± 2 |  |

Reactions of NCCCl.NO

| product | barrier (kJ/mol) | reaction energy (kJ/mol) | kind |
|---|---|---|---|
| NCC[NH2+]O.[Cl-] | 207 ± 2 | -37 ± 2 | substitution at carbon |
| Cl.NCCON | 218 ± 2 | 12 ± 2 |  |